Calculated reaction path (electronic energies, gas phase; ±0.5 kcal/mol)

C=C(N)C(N)(N)ON → CC1(N)NOC1(N)N

18
reactant, positions in Å
C 1.156 1.016 1.090
C 0.793 -0.061 0.384
N 1.659 -1.095 0.043
C -0.680 -0.300 0.020
N -1.344 -0.840 1.159
N -0.932 -1.193 -1.080
O -1.274 0.963 -0.293
N -0.655 1.475 -1.485
H 2.183 1.172 1.393
H 0.417 1.741 1.392
H 1.505 -1.475 -0.876
H 2.631 -0.874 0.193
H -2.333 -0.916 0.961
H -1.195 -0.257 1.969
H -0.589 -2.119 -0.868
H -0.519 -0.835 -1.930
H -1.433 1.898 -1.978
H -0.063 2.233 -1.158

18
transition state, 52.0 kcal/mol above the reactant
C 1.037 1.217 0.843
C 0.694 -0.040 0.250
N 1.597 -0.896 -0.175
C -0.796 -0.301 -0.039
N -1.386 -0.846 1.150
N -1.062 -1.222 -1.109
O -1.302 0.951 -0.354
N -0.328 1.526 -1.336
H 2.081 1.337 1.114
H 0.345 1.531 1.619
H 1.320 -1.643 -0.788
H 2.576 -0.702 -0.069
H -2.356 -1.050 0.940
H -1.371 -0.150 1.884
H -0.741 -2.161 -0.926
H -0.696 -0.839 -1.973
H -0.983 1.949 -1.996
H 0.691 1.866 -0.098

18
product, -2.9 kcal/mol relative to the reactant
C 1.071 0.941 1.068
C 0.541 0.244 -0.164
N 1.416 -0.820 -0.537
C -0.964 -0.119 -0.104
N -1.538 -0.230 1.178
N -1.424 -1.238 -0.879
O -1.246 1.100 -0.846
N 0.181 1.273 -1.199
H 2.087 1.287 0.882
H 1.074 0.261 1.917
H 1.182 -1.227 -1.431
H 2.384 -0.532 -0.544
H -2.524 -0.438 1.102
H -1.399 0.600 1.734
H -1.007 -2.100 -0.555
H -1.233 -1.106 -1.862
H 0.256 0.819 -2.112
H 0.464 1.816 1.292

Changing bonds at start, saddle and product (Å; atoms numbered as listed): N8-H18 1.02, 1.64, 2.57; C1-H18 2.83, 1.19, 1.09; C2-N8 2.82, 2.45, 1.50


CC/C(C)=N/SC → C=S.CCC(C)=N

18
reactant, positions in Å
C -2.018 1.059 -0.638
C -0.735 0.844 -1.416
C 0.337 0.088 -0.681
C 1.617 -0.188 -1.413
N 0.109 -0.287 0.523
S 1.331 -1.163 1.313
C 0.522 -1.341 2.910
H -2.456 0.109 -0.342
H -1.835 1.632 0.269
H -2.740 1.599 -1.249
H -0.937 0.304 -2.345
H -0.310 1.804 -1.727
H 2.466 0.177 -0.831
H 1.628 0.280 -2.394
H 1.753 -1.265 -1.533
H 1.061 -0.788 3.675
H -0.479 -0.935 2.794
H 0.466 -2.391 3.181

18
transition state, 54.7 kcal/mol above the reactant
C -1.972 0.873 -0.243
C -0.810 0.781 -1.214
C 0.393 0.052 -0.699
C 1.595 -0.119 -1.568
N 0.397 -0.432 0.486
S 1.610 -1.292 1.422
C 0.490 -1.234 2.764
H -2.330 -0.117 0.036
H -1.684 1.391 0.670
H -2.797 1.417 -0.698
H -1.115 0.286 -2.141
H -0.476 1.780 -1.514
H 2.486 0.212 -1.032
H 1.496 0.441 -2.494
H 1.734 -1.175 -1.803
H 0.854 -0.622 3.585
H -0.256 -0.483 1.460
H 0.165 -2.221 3.080

18
product, 19.4 kcal/mol relative to the reactant
C -2.350 0.966 -0.821
C -1.061 0.729 -1.586
C 0.103 0.238 -0.759
C 1.380 0.015 -1.513
N 0.081 0.015 0.496
S 2.239 -1.552 2.306
C 1.827 -1.842 3.833
H -2.709 0.049 -0.355
H -2.217 1.715 -0.040
H -3.130 1.323 -1.490
H -1.226 0.005 -2.388
H -0.746 1.649 -2.088
H 2.143 -0.381 -0.850
H 1.729 0.955 -1.943
H 1.219 -0.678 -2.339
H 2.063 -1.147 4.631
H -0.840 0.210 0.884
H 1.276 -2.732 4.119

Bond lengths, start to saddle to product (Å; atoms in order): N5-S6 1.70, 1.76, 3.22; C7-H17 1.09, 1.68, 4.47; N5-H17 2.43, 1.17, 1.02